Addition: 4 computed examples (gas phase, electronic energies; relative to separate molecules; closed-shell steps only; machine-learned potential)

(barrier; kcal/mol)
C=CC=C.CP(C)CN=C=S>>C=CCCC(=S)/N=C\P(C)C  41.1 ± 0.8
O.S=C=NCc1ccco1>>OC(=S)NCc1ccco1  41.2 ± 0.7
CC(=S)OCO.CC/C=C(/C)Br>>C=C(Br)[C@H](CC)[C@](C)(S)OCO  46.2 ± 0.8
CS.S=C=NCc1ccccc1>>S=CN(CS)Cc1ccccc1  70.0 ± 2.2